Calculated barriers (gas phase, electronic energies; relative to separate molecules; closed-shell steps only)

reaction, barrier (kcal/mol)
BC#CCC.C#CCOCC>>BC(=C=CC)C(=C)COCC,37 ± 1
BC#CCC.C#CCOCC>>C=C1C[O+](CC)[BH2-]C1=C=CC,37 ± 1
BC#CCC.C#CCOCC>>B=CC(C#CCOCC)CC,61 ± 1
C=C1CC[C@@H](F)O[C@@]1(C)Cl>>C=C1CCC(F)OC1=C.Cl,39 ± 1
C=C1CC[C@@H](F)O[C@@]1(C)Cl>>C=C1CC=COC1(C)Cl.F,59 ± 1
C=C1CC[C@@H](F)O[C@@]1(C)Cl>>C/C(Cl)=C(\C)CCC(=O)F,68 ± 1
C=C1CC[C@@H](F)O[C@@]1(C)Cl>>C=C(Cl)C(=C)CCC(O)F,70 ± 1
C=C1CC[C@@H](F)O[C@@]1(C)Cl>>C/C(Cl)=C1/CCC(F)OC1,79 ± 2
C=C1CC[C@@H](F)O[C@@]1(C)Cl>>C=C(C/C=C/F)C(C)(O)Cl,86 ± 1
C=C1CC[C@@H](F)O[C@@]1(C)Cl>>C=C(C/C=C\F)C(C)(O)Cl,87 ± 1
C=C1CN=C1C(=O)F>>O=C(F)[C@@]12C[C@@H]1C=N2,77 ± 2
C=C1CN=C1C(=O)F>>[O-]/C(F)=C1/C23C[N+]12C3,85 ± 1
C=C1CN=C1C(=O)F>>CC1=CN=C1C(=O)F,87 ± 1
C=C1CN=C1C(=O)F>>C=C1C=NC1=C=O.F,89 ± 1
C=C1CN=C1C(=O)F>>C=C1C=N/C1=C(\O)F,91 ± 1
CN(N)O.O=C(F)CC=S>>CN(N)OC(O)(F)CC=S,42 ± 1
CNO/N=C\O.OC(O)=C1CO1>>CNON(CO)C1(C(=O)O)CO1,40 ± 1
O=C=C(F)F.SCC1=CCC1>>OC(SCC1=CCC1)=C(F)F,13 ± 1
O=C=C(F)F.SCC1=CCC1>>O=C1[C@@H]2CC[C@]2(CS)C1(F)F,14 ± 2
CC(CCS)O[SiH3]>>C/C=C\CS.O[SiH3],67 ± 1
CC(CCS)O[SiH3]>>C/C=C/CS.O[SiH3],67 ± 1
CC(CCS)O[SiH3]>>C=CCCS.O[SiH3],67 ± 1
CC(CCS)O[SiH3]>>CC(=O)CCS.[SiH4],73 ± 1
CC(CCS)O[SiH3]>>C=CC(C)O[SiH3].S,75 ± 1
CC(CCS)O[SiH3]>>C=S.CC(C)O[SiH3],84 ± 1
CC(CCS)O[SiH3]>>CCCCS.O=[SiH2],86 ± 1
CC(CCS)O[SiH3]>>CCCC[SH+][SiH2][O-],88 ± 1
O/C=C(/O)C=S>>O=C/C(O)=C\S,5 ± 1
O/C=C(/O)C=S>>O=C1[C@@H](O)[C@@H]1S,37 ± 1
O/C=C(/O)C=S>>O=C(C=S)CO,69 ± 1